Calculated reaction energies (electronic energies, gas phase; products apart, ions in contact; ±0.5 kcal/mol)

product, reaction energy (kcal/mol)

CC/C(=N\C)N(CN)CN
C=N.CC/C(=N\CN)NC	19.9
C.C=NC(=C)N(CN)CN	26.1  (loss of methane)

C[BH2-]/[NH+]=C\C#CC
CBNC=C=CC	-35.7  ([1,5] hydrogen shift)
CB/N=C\C#CC.[H][H]	5.2  (loss of hydrogen)

COC[SH+]C[SiH3]
C[OH+]CSC[SiH3]	3.0  ([1,3] hydrogen shift)
COC[SH+][SiH2]C	-25.0
C.C1O[SiH2]C[SH+]1	-35.9  (loss of methane)
C[SH+]COC[SiH3]	4.4